Lowest calculated barriers found (gas phase, electronic energies; reactants and products apart; machine-learned potential, ±0.6 kcal/mol)

{"reactant": "O=C(O)CC1CCC1.[SiH4]", "reactions_kcal_mol": [{"product": "OC(CC1CCC1)O[SiH3]", "barrier": 42.0, "reaction_energy": -22.3, "type": "addition"}, {"product": "O=CCC1CCC1.O[SiH3]", "barrier": 47.5, "reaction_energy": -12.4}, {"product": "O.O=C([SiH3])CC1CCC1", "barrier": 74.7, "reaction_energy": 12.2}, {"product": "O=C(O)C[C@@H]1CC[C@H]1[SiH3].[H][H]", "barrier": 78.7, "reaction_energy": 5.5}]}


{"reactant": "O=C(O)Cc1cccs1.[SiH4]", "reactions_kcal_mol": [{"product": "OC(Cc1cccs1)O[SiH3]", "barrier": 37.1, "reaction_energy": -25.8, "type": "addition"}, {"product": "O=C(O)CC1([SiH3])C=CCS1", "barrier": 42.5, "reaction_energy": -9.4, "type": "addition"}, {"product": "O=C(O)C[C@@H]1C=C[C@@H]([SiH3])S1", "barrier": 43.5, "reaction_energy": -10.9, "type": "addition"}, {"product": "O=CCc1cccs1.O[SiH3]", "barrier": 45.5, "reaction_energy": -13.8}, {"product": "OC(O)([SiH3])Cc1cccs1", "barrier": 73.9, "reaction_energy": -0.2, "type": "addition"}]}


{"reactant": "COCC(=O)O.[SiH4]", "reactions_kcal_mol": [{"product": "COCC(O)O[SiH3]", "barrier": 36.3, "reaction_energy": -27.5, "type": "addition"}, {"product": "COCC(=O)O[SiH3].[H][H]", "barrier": 46.4, "reaction_energy": -14.3}, {"product": "COCC=O.O[SiH3]", "barrier": 48.1, "reaction_energy": -13.2}, {"product": "C.O=C(O)CO[SiH3]", "barrier": 69.1, "reaction_energy": -41.2}, {"product": "COC([SiH3])C(=O)O.[H][H]", "barrier": 79.8, "reaction_energy": 7.4}]}